N#CCc1ccco1 with 19 partners: lowest calculated barriers found (gas phase, electronic energies; relative to separate molecules; closed-shell steps only)

| partner | products | barrier (eV) | reaction energy (eV) |
|---|---|---|---|
| dimethylamine | CN(C)C(=N)Cc1ccco1 | 1.99 ± 0.03 | -0.64 ± 0.03 |
| methanol | COC(=N)Cc1ccco1 | 2.21 ± 0.03 | -0.64 ± 0.03 |
| trimethylphosphine | CP(C)CC(=N)Cc1ccco1 | 4.07 ± 0.04 | -0.33 ± 0.04 |
| acetic acid | CC(=O)OC(=N)Cc1ccco1 | 0.98 ± 0.04 | -0.07 ± 0.04 |
| formonitrile oxide | c1coc(Cc2ncno2)c1 | 0.65 ± 0.03 | -2.30 ± 0.03 |
| methyl azide | CN1N=N[C@H]2C=C(CC#N)O[C@H]21 | 1.04 ± 0.04 | -0.69 ± 0.04 |
| methyl vinyl ether | CO[C@H](C)[C@H]1C=CO/C1=C/C#N | 1.52 ± 0.04 | -0.55 ± 0.04 |
| nitrone | CN1CN=C(Cc2ccco2)O1 | 0.62 ± 0.04 | -1.02 ± 0.04 |
| water | N=C(O)Cc1ccco1 | 2.41 ± 0.03 | -0.47 ± 0.03 |
| dimethylborane | CBN=C(C)Cc1ccco1 | 1.20 ± 0.03 | -1.41 ± 0.03 |
| phosphaethene | N#CC[C@]12C=C[C@H](CP1)O2 | 0.37 ± 0.03 | -0.93 ± 0.03 |
| ozone | N#CCC1=C[C@H]2OOO[C@H]2O1 | 0.18 ± 0.08 | -2.08 ± 0.09 |
| vinyl alcohol | N=C(CC=O)Cc1ccco1 | 1.04 ± 0.03 | -0.67 ± 0.03 |
| imidazole | N#CC[C@]12C=C[C@H](O1)N1C=CN[C@@H]12 | 1.91 ± 0.04 | 0.95 ± 0.04 |
| methylamine | CNC(=N)Cc1ccco1 | 2.12 ± 0.03 | -0.70 ± 0.03 |
| hydroxyborane | N#CC[C@H]1C=C[C@H](BO)O1 | 1.53 ± 0.03 | -0.64 ± 0.03 |
| hydrogen peroxide | N=C(Cc1ccco1)OO | 2.15 ± 0.03 | -0.68 ± 0.03 |
| pyridine | N#CCC1=C[C@H]2[C@H]3C=C[C@H](N=C3)[C@H]2O1 | 1.50 ± 0.04 | 0.31 ± 0.04 |
| hydrogen bromide | N#CCC1(Br)C=CCO1 | 0.89 ± 0.03 | -0.16 ± 0.03 |